Computed reactions, easiest found (gas phase, no zero-point energy; relative to separate molecules; machine-learned potential)

**C=CC(=C)C.CC=O**

| product | barrier (kcal/mol) | reaction energy (kcal/mol) |
|---|---|---|
| CC1=CCOC(C)C1 | 27.0 ± 0.3 | -25.0 ± 0.3 |
| CC1=CCC(C)OC1 | 29.0 ± 0.3 | -24.9 ± 0.3 |
| C=CC(=C)CC(C)O | 31.0 ± 0.3 | -12.5 ± 0.3 |
| C/C=C(/C)CC(C)=O | 38.8 ± 0.3 | -27.4 ± 0.3 |
| CC(=O)CC=C(C)C | 39.0 ± 0.3 | -27.3 ± 0.3 |
| C=COC(C)(C)C=C | 39.4 ± 0.3 | -3.4 ± 0.3 |
| C=C=C(C)CC(C)O | 40.9 ± 0.3 | 0.4 ± 0.3 |
| C=COCCC(=C)C | 44.5 ± 0.3 | -3.0 ± 0.3 |
| C=CC(=C)COCC | 46.4 ± 0.3 | -1.6 ± 0.3 |
| C=COCC(C)C=C | 47.2 ± 0.3 | -0.4 ± 0.3 |
| C=C(C)CCC(C)=O | 51.7 ± 0.4 | -26.6 ± 0.3 |
| C/C=C(/C)CCC=O | 52.5 ± 2.0 | -20.2 ± 0.3 |

**CC(=O)O.O=CCCCl**

| product | barrier (kcal/mol) | reaction energy (kcal/mol) |
|---|---|---|
| CC(=O)OC(O)CCCl | 14.1 ± 0.6 | -14.5 ± 0.6 |
| C=C(O)OC(O)CCCl | 37.9 ± 0.6 | 14.4 ± 0.6 |
| CC(O)OC(=O)CCCl | 55.1 ± 0.6 | -13.5 ± 0.6 |